Calculated reactions and barriers (gas phase, no zero-point energy; reactants and products apart; closed-shell steps only; machine-learned potential)

CC1(C)[C@H:1](C)[C@H:2](N)C=[CH:3]1>>CC1(C)[C@H:1](C)[C@H:3]1/C=[CH:2]\N
broken C1–C2; formed C1–C3
reaction energy 0.77 ± 0.03 eV   Ea = 3.49 ± 0.09 eV

CC1(C)C=C[C@@H:2]([NH2:3])[C@H:1]1C>>CC(C)(/C=C\[CH:2]=[NH:3])[CH2:1]C
broken C1–C2, N3–H4; formed C1–H4
reaction energy 0.60 ± 0.03 eV   Ea = 4.21 ± 0.03 eV

C[C@H]1C(C)(C)C=[CH:3][C@H:1]1[NH2:2]>>CC(C(C)(C)C=[CH2:3])[CH:1]=[NH:2]
broken C1–C3, N2–H4; formed C3–H4
reaction energy 0.62 ± 0.03 eV   Ea = 4.39 ± 0.03 eV

N[C@H:1]1C[C:2](F)=C2CC[C@H:3]1N=N2>>N[C@H:1]1C[C@@:2]1(F)C1=NN=[CH:3]CC1
broken C1–C3; formed C1–C2
reaction energy -0.44 ± 0.03 eV   Ea = 1.87 ± 0.09 eV

N[C@H:1]1[CH2:2]C(F)=C2CC[C@H:3]1N=[N:4]2>>N/[CH:1]=[CH:2]/C(F)=C1/CC[CH:3]=N[NH:4]1
broken C1–C3, C2–H5; formed N4–H5
reaction energy -1.00 ± 0.03 eV   Ea = 1.87 ± 0.03 eV

N[C@H]1C[C:1](F)=C2C[CH2:2][C@H]1[N:3]=N2>>N[C@H]1C[C@@H:1](F)C2=N[N:3]3[C@@H]1[C@H:2]3C2
broken C2–H4; formed C1–H4, C2–N3
reaction energy 0.45 ± 0.03 eV   Ea = 3.04 ± 0.09 eV

N[C@H]1C[C:1](F)=C2N=[N:3][C@@H]1C[CH2:2]2>>N[C@H]1C[C@@:1]2(F)C3=N[NH:3][C@@H]1C[C@H:2]32
broken C2–H4; formed C1–C2, N3–H4
reaction energy 0.56 ± 0.03 eV   Ea = 3.49 ± 0.04 eV

C[C:1]1(CO)C=C[CH2:2]1>>C/[C:1](=C/C=[CH2:2])CO
broken C1–C2
reaction energy -0.43 ± 0.01 eV   Ea = 1.54 ± 0.01 eV

C[C:1]1(CO)C=C[CH2:2]1>>C/[C:1](=C\C=[CH2:2])CO
broken C1–C2
reaction energy -0.47 ± 0.01 eV   Ea = 1.78 ± 0.01 eV

C[C:1]1([CH2:2][OH:3])C=[CH:4]C1>>C[C:1]1=C[CH2:4]C1.[CH2:2]=[O:3]
broken C1–C2, O3–H5; formed C4–H5
reaction energy 0.81 ± 0.01 eV   Ea = 2.08 ± 0.01 eV

CC1(C[OH:1])C[CH:3]=[CH:2]1>>C[C@@]12C[O:1][C@@H:3](C1)[CH2:2]2
broken O1–H4; formed O1–C3, C2–H4
reaction energy -0.25 ± 0.01 eV   Ea = 3.09 ± 0.01 eV

C[C:1]1([CH2:2][OH:3])C=CC1>>C[CH:1]1C=CC1.[CH2:2]=[O:3]
broken C1–C2, O3–H4; formed C1–H4
reaction energy 0.93 ± 0.01 eV   Ea = 4.04 ± 0.01 eV

C1=C2CC[S:1][CH:2]1C[NH:3]2>>C1=[CH:2]C[N:3]=C1CC[SH:1]
broken S1–C2, N3–H4; formed S1–H4
reaction energy -1.33 ± 0.02 eV   Ea = 0.46 ± 0.03 eV

C1=[C:1]2CC[S:2][CH:3]1CN2>>C1=[CH:3]CN[C:1]12CC[S:2]2
broken S2–C3; formed C1–S2
reaction energy -0.94 ± 0.02 eV   Ea = 0.50 ± 0.03 eV

C1CC2=[CH:1]C(C[NH:2]2)S1>>C1CC2=[N:2]CC(S1)[CH2:1]2
broken N2–H3; formed C1–H3
reaction energy -0.61 ± 0.03 eV   Ea = 3.33 ± 0.09 eV

NC#[C:3]O.O=C1PC[C:1]1=[S:2]>>N[C][C@@:3]1(O)[C@@:1]2(CPC2=O)[S:2]1
formed C1–C3, S2–C3
reaction energy -1.31 ± 0.03 eV   Ea = -0.04 ± 0.03 eV

N[C:3]#C[OH:4].S=C1CP[C:2]1=[O:1]>>N[C:3](=C=[O:4])[C:2]1([OH:1])PCC1=S
broken O4–H5; formed O1–H5, C2–C3
reaction energy -2.21 ± 0.03 eV   Ea = 0.06 ± 0.04 eV

N[C:3]#C[OH:4].O=C1PC[C:1]1=[S:2]>>N[C:3](=C=[O:4])[C:1]1([SH:2])CPC1=O
broken O4–H5; formed C1–C3, S2–H5
reaction energy -2.41 ± 0.03 eV   Ea = 0.09 ± 0.03 eV

CC(=C(C(C)N)[S:2][CH3:1])[CH3:3]>>CC(C(C(C)N)=[S:2])=[CH2:3].[CH4:1]
broken C1–S2, C3–H4; formed C1–H4
reaction energy 0.66 ± 0.03 eV   Ea = 2.98 ± 0.03 eV

CSC(=C(C)C)[CH:1]([CH3:2])[NH2:3]>>CSC(=C(C)C)[CH:1]=[CH2:2].[NH3:3]
broken C1–N3, C2–H4; formed N3–H4
reaction energy 0.57 ± 0.03 eV   Ea = 3.18 ± 0.03 eV

C=C(Cl)[C:1]1(N)C(=N)[CH2:2]1>>C=C(Cl)[C:1](=[NH2+])C([NH-])=[CH2:2]
broken C1–C2
reaction energy 0.25 ± 0.09 eV   Ea = 0.80 ± 0.02 eV

N[C:2]1(C(Cl)=[CH2:1])C[C:3]1=[NH:4]>>N/[C:2](C[C:3]#[N:4])=C(\Cl)[CH3:1]
broken C2–C3, N4–H5; formed C1–H5
reaction energy -1.89 ± 0.02 eV   Ea = 1.40 ± 0.02 eV

ClC1=C2CCC[CH:1]2[O:2]1>>ClC(C1=[CH:1]CCC1)=[O:2]
broken C1–O2
reaction energy -2.11 ± 0.02 eV   Ea = 0.70 ± 0.03 eV

Cl[C:1]1=[C:2]2CCC[CH:3]2[O:4]1>>Cl[C:1]#[C:2]CCC[CH:3]=[O:4]
broken C1–O4, C2–C3
reaction energy 0.09 ± 0.02 eV   Ea = 2.88 ± 0.02 eV

CC(=O)C1=[C:1](F)[CH:2](C)N=C1>>CC(=O)C1=CN=[C:2](C)[CH:1]1F
broken C2–H3; formed C1–H3
reaction energy 0.14 ± 0.03 eV   Ea = 1.39 ± 0.03 eV

CC(=O)C1=C(F)[CH:1](C)[N:2]=C1>>CC(=O)c1c[nH:2][c:1](C)c1F
broken C1–H3; formed N2–H3
reaction energy -0.63 ± 0.03 eV   Ea = 1.58 ± 0.03 eV

CC(=O)C1=C(F)[CH:1]([CH3:2])[N:3]=C1>>CC(=O)/C(C=[NH:3])=C(\F)[CH:1]=[CH2:2]
broken C1–N3, C2–H4; formed N3–H4
reaction energy 0.73 ± 0.03 eV   Ea = 3.20 ± 0.03 eV

N/C=[N:1]/[O:2][CH2:3][CH2:4]/C=N\S>>N/C=[NH+:1]/[O-:2].S/N=C\[CH:4]=[CH2:3]
broken O2–C3, C4–H5; formed N1–H5
reaction energy 1.51 ± 0.03 eV   Ea = 1.87 ± 0.03 eV

N/C=N/OCC/C=[N:1]\[SH:2]>>N/C=N/OCC/C=[NH+:1]\[S-:2]
broken S2–H3; formed N1–H3
reaction energy 0.08 ± 0.03 eV   Ea = 2.12 ± 0.03 eV

S/N=C\CCO/[N:2]=C/[NH2:1]>>S/N=C\CCO[NH:2]C=[NH:1]
broken N1–H3; formed N2–H3
reaction energy 0.39 ± 0.03 eV   Ea = 2.27 ± 0.03 eV

N/[CH:1]=N/[O:2][CH2:3][CH2:4]/C=N\S>>N[CH2:1]N=[O:2].S/N=C\[CH:4]=[CH2:3]
broken O2–C3, C4–H5; formed C1–H5
reaction energy 1.53 ± 0.03 eV   Ea = 2.83 ± 0.03 eV

N/C=N/OCC/[CH:1]=N\[SH:2]>>N/C=N/OCC[CH2:1]N=[S:2]
broken S2–H3; formed C1–H3
reaction energy 0.80 ± 0.09 eV   Ea = 3.28 ± 0.09 eV

NO[C:1]1([Cl:2])CCO[NH:3]1>>NO[C:1]1=[N:3]OCC1.[ClH:2]
broken C1–Cl2, N3–H4; formed Cl2–H4
reaction energy 0.23 ± 0.03 eV   Ea = 0.76 ± 0.03 eV

NOC1(Cl)N[O:3][CH2:2][CH2:1]1>>NOC(Cl)(N[OH:3])[CH:1]=[CH2:2]
broken C1–H4, C2–O3; formed O3–H4
reaction energy 0.58 ± 0.03 eV   Ea = 3.74 ± 0.02 eV

SCC[CH:1](CS)[CH2:2][SH:3]>>SCC[C:1](CS)=[CH2:2].[SH2:3]
broken C1–H4, C2–S3; formed S3–H4
reaction energy 0.77 ± 0.02 eV   Ea = 3.25 ± 0.02 eV

SCC(CS)[CH2:3][CH2:2][SH:1]>>SCC(CS)[CH:3]=[CH2:2].[SH2:1]
broken S1–C2, C3–H4; formed S1–H4
reaction energy 0.91 ± 0.02 eV   Ea = 3.27 ± 0.02 eV

SCC(CS)[CH2:3][CH2:2][SH:1]>>SCC(CS)[CH3:3].[S:1]=[CH2:2]
broken S1–H4, C2–C3; formed C3–H4
reaction energy 1.10 ± 0.02 eV   Ea = 3.52 ± 0.02 eV

SCCC(CS)[CH2:1][SH:2]>>SCCC(CS)[CH:1]=[S:2].[H:3][H:4]
broken C1–H3, S2–H4; formed H3–H4
reaction energy 1.47 ± 0.02 eV   Ea = 3.55 ± 0.02 eV

SCC[CH:1](CS)[CH2:2][SH:3]>>SCC[CH2:1]CS.[CH2:2]=[S:3]
broken C1–C2, S3–H4; formed C1–H4
reaction energy 1.15 ± 0.02 eV   Ea = 3.58 ± 0.02 eV

SCC[CH:1]([CH2:2][SH:3])[CH2:4]S>>SCC[CH:1]([CH2:2][CH2:4]S)[SH:3]
broken C1–C4, C2–S3; formed C1–S3, C2–C4
reaction energy -0.06 ± 0.02 eV   Ea = 3.93 ± 0.03 eV